Isomers by computed energy, kcal/mol (electronic energies, gas phase; best shapes found; machine-learned potential)

OCOC1=CC=CC1  0.0
C=C(OCO)C1C=C1  50.8 ± 0.3
OCO[C@@]12C[C@H]3[C@@H]1[C@H]32  63.8 ± 0.3

CC(=O)/C=C/OCC1CC1  0.0
O=CC/C=C/OCC1CC1  13.3 ± 0.4
O=C/C=C\COCC1CC1  14.4 ± 0.4
C1O[C@@H]1C[C@H]1OC[C@@H]2C[C@@H]21  14.6 ± 0.4
O=C[C@@H](CC1CC1)[C@@H]1CO1  18.6 ± 0.4
C=CCCO/C=C/C1CO1  27.5 ± 0.4
C(=C\C1CO1)/OCC1CC1  33.1 ± 0.4

C(=C\C1CCC1)/OCc1ccncc1  0.0
C=C1C=CN=C[C@@H]1[C@H](C=O)C1CCC1  12.5 ± 1.0
C1=N[C@@H]2C=C3CO[C@@H]2[C@@H](C2CCC2)[C@@H]13  65.8 ± 1.0

CC(Br)C=O  0.0
CO/C=C\Br  22.8 ± 0.4
[CH2-]/[O+]=C/CBr  66.4 ± 0.4
CO[C]CBr  69.8 ± 0.4

CC1CN=C=C(F)C1=O  0.0
CC(=C=O)CN=C=CF  1.7 ± 0.6
CC1=C(O)C(F)=C=NC1  17.1 ± 0.7

CN(C)N1SNCC1(C)O  0.0
CN(C)NC(C)(O)/C=N\S  4.8 ± 2.1
CN(C)NC(C)(O)CN=S  19.8 ± 2.1